Lowest calculated barriers found (gas phase, electronic energies; reactants and products apart; closed-shell steps only)

Start: POC1(Br)CCC1
- Br.POC1=CCC1: barrier 36.7 ± 0.5 kcal/mol; energy change 25.8 ± 0.6 kcal/mol  (loss of hydrogen bromide)
- POC1(CBr)CC1: barrier 57.0 ± 0.5 kcal/mol; energy change 8.0 ± 0.5 kcal/mol
- BrC1=CCC1.OP: barrier 72.2 ± 0.5 kcal/mol; energy change 23.7 ± 0.5 kcal/mol
- O=C(Br)CCCP: barrier 83.9 ± 0.6 kcal/mol; energy change -14.9 ± 0.5 kcal/mol

* * *

Start: C[C@H]1C[C@]12C=CC=[S+]2
- c1cc2[s+](c1)CCC2: barrier 37.9 ± 0.6 kcal/mol; energy change 0.3 ± 0.6 kcal/mol
- CCCC1=C2C=C[S+]21: barrier 68.4 ± 0.6 kcal/mol; energy change 63.0 ± 0.6 kcal/mol
- C=C1C=CC=[S+]C1C: barrier 74.1 ± 2.1 kcal/mol; energy change 1.1 ± 0.6 kcal/mol

* * *

Start: CS[C@H]1COCC[C@H]1Cl
- CSC1C=CCOC1.Cl: barrier 58.5 ± 0.6 kcal/mol; energy change 19.3 ± 0.6 kcal/mol  (loss of hydrogen chloride)
- C=C(SC)C(Cl)CCO: barrier 71.9 ± 0.6 kcal/mol; energy change 13.4 ± 0.6 kcal/mol
- C=C[C@@H](Cl)[C@H](CO)SC: barrier 79.7 ± 0.6 kcal/mol; energy change 14.0 ± 0.6 kcal/mol
- CS[C@@H](C)[C@H](Cl)CC=O: barrier 90.7 ± 2.1 kcal/mol; energy change 2.3 ± 0.6 kcal/mol

* * *

Start: C=C(C)OCS.CBCOCC
- CCOCB(C)CC(C)OCS: barrier 0.8 ± 0.8 kcal/mol; energy change -30.8 ± 0.8 kcal/mol  (addition)